Isomers by computed energy, kcal/mol (electronic energies, gas phase; best shapes found; ±0.6 kcal/mol)

| isomer | energy |
|---|---|
| N/C=C1\C(=S)CC1(F)P | 0.0 |
| N=CC1=C(S)CC1(F)P | 10.5 |
| C=C(S)/C(C=N)=C(/F)P | 11.0 |
| NC[C@@]12P[C@]1(F)CC2=S | 15.9 |
| N[C@@H]1P[C@]2(F)CC(S)=C12 | 30.6 |